Loss of isocyanic acid, calculated (gas phase, no zero-point energy; products apart; closed-shell steps only; from a machine-learned potential, ±3 kJ/mol)

(barrier, reaction energy; kJ/mol)
- NC(=O)CCC(Br)C1CC1 → CCC(Br)C1CC1.N=C=O: 366, 74
- C[BH-](Br)/C(N)=[O+]/C#N → C[BH-](Br)C#[NH+].N=C=O: 165, -36
- NC(=O)C(Br)CC[SiH3] → N=C=O.[SiH3]CCCBr: 362, 68
- C[C@H](C(=N)N)[C@@H](S)OC#N → CC(C=S)C(=N)N.N=C=O: 103, -28
- N=C(O)CCSN(N)CS → CCSN(N)CS.N=C=O: 372, 16
- C=C[C@H](CF)C[C@H](C=C)C(N)=O → C=CC(CF)C/C=C\C.N=C=O: 249, 65
- C[SiH2]C(F)(OC#N)C(C)=N → C/[SiH]=C(\F)C(C)=N.N=C=O: 193, 38
- C=CCCC(C=C)C(N)=O → C=CCC/C=C/C.N=C=O: 240, 59
- C=C[C@H](C[C@@H](C=C)P(C)C)C(N)=O → C=CC(C/C=C/C)P(C)C.N=C=O: 250, 68
- C=C[C@H](CF)C[C@H](C=C)C(N)=O → C=CCCC(C=C)CF.N=C=O: 373, 74